[1,5] hydrogen shift, calculated (gas phase, no zero-point energy; closed-shell steps only)

(reaction energy; eV)
S/C=C1\CSC=C1S → [S-]/C=C1\C[SH+]C=C1S: +1.78 ± 0.02
CC#Cc1ccccn1 → C=C=C=C1CC=CC=N1: +1.77 ± 0.03
O=NC1=C(F)C(O)OC1 → O/N=C1\COC(O)=C1F: -0.88 ± 0.09
Cc1cccnc1 → CC1C=C=CN=C1: +3.37 ± 0.02
FCc1ccccn1 → F/C=C1\C=CCC=N1: +1.18 ± 0.02
Fc1ncccc1[SiH3] → FC1=NCC=CC1=[SiH2]: +1.76 ± 0.02